Loss of ethane, calculated barrier and reaction energy (gas phase, electronic energies; products apart; closed-shell steps only; from a machine-learned potential, ±0.03 eV)

barrier, reaction energy in eV
C=NC1(CC)C=CCN1C>>C=Nc1cccn1C.CC  2.74  -0.30
CCS/C=C(/C)C=O>>CC.CC(=C=O)C=S  3.14  0.72
CCC(N)(O)CC(C)C>>CC.CC(C)CC(N)=O  3.32  -0.22
CC[C@@](C)(O)[C@H](C)CCO>>CC.CC(=O)C(C)CCO  3.75  0.29
CCOC(OC)OC#N>>CC.COC(=O)OC#N  3.85  -0.45
CCOCC(C)(N)CC>>CC.CCOCC(C)=N  4.31  0.69
CC[C@@H](N)[C@@H](C)[C@@H](S)Cl>>CC.C[C@H](C=N)[C@@H](S)Cl  4.64  0.84